[R]C1C(=O)NC(=O)C1COC ([1,3] hydrogen shift): calculated barriers against R (gas phase, electronic energies; closed-shell steps only; lowest routes found; from a machine-learned potential, ±0.04 eV)

R = trifluoromethyl: COC[C@H]1C(=O)NC(=O)[C@@H]1C(F)(F)F → COC[C@H]1C(O)=NC(=O)[C@@H]1C(F)(F)F

| R | barrier (eV) | reaction energy (eV) |
|---|---|---|
| trifluoromethyl | 2.38 | 0.71 |
| vinyl | 2.41 | 0.70 |
| H | 2.41 | 0.75 |
| mercapto | 2.42 | 0.74 |
| difluoromethyl | 2.52 | 0.84 |